Calculated reactions (gas phase, no zero-point energy; ±0.7 kcal/mol)

CO[C:2](C)([O-])[CH2:1]C(F)(F)F → CO[C:2](C)=O.FC(F)(F)[CH2-:1] (dissociation): broken C1-C2; barrier 22.1 kcal/mol

COC(C)([O-:1])[CH2:2]C(F)(F)F → COC(C)([OH:1])[CH-:2]C(F)(F)F ([1,3] hydrogen shift): broken C2-H3; formed O1-H3; barrier 35.9 kcal/mol

COC(CC(F)(F)F)([CH3:1])[O-:2] → COC(CC(F)(F)F)([CH2-:1])[OH:2] ([1,3] hydrogen shift): broken C1-H3; formed O2-H3; barrier 46.5 kcal/mol

COC(C)([O-:1])[CH2:2][C:3](F)(F)F → COC1(C)[O:1][CH2:2]1.F[C-:3](F)F (fragmentation): broken C2-C3; formed O1-C2; barrier 64.8 kcal/mol